Addition, calculated (gas phase, no zero-point energy; relative to separate molecules; closed-shell steps only)

(reaction energy; kcal/mol)
BrC1=N[C@@H]2O[C@H]12.OC1=NC1=S → O=C1C(=S)N1[C@@]1(Br)N[C@@H]2O[C@@H]21: -32 ± 1
C=C(F)c1nc(=S)oo1.FC(CS)N=S → F/C(CS)=N\SCC(F)c1nc(=S)oo1: -47 ± 2
CC(P)OC#N.CC1OC1=C=S → C[C@@H](OC#N)P[C@@]1(C=S)O[C@@H]1C: -42 ± 1
C=C=C(N)N.OC1=NCCN1 → CC(=C(N)N)N1CCNC1=O: -54 ± 1
CCC/C=C\P.FC1=CPC1 → CCC[C@@H](C=P)[C@@H]1PC[C@H]1F: -28 ± 1
BC=C.CC(C)=N[SiH3] → BCCN([SiH3])C(=C)C: -13 ± 1
C/C=C(\Cl)SC.C=C[SiH](C)S → C=C[C@@](Cl)(CC[Si@@H](C)S)SC: -24 ± 1
C=NCN1[S+]2[CH-]C12F.N=CSC1CC1 → FC12[CH-][S+]1N2/C=N\CNCSC1CC1: -16 ± 1
C/N=c1/onc(F)s1.CC(N)C#CBr → C/N=C1/ON(C(Br)=C=C(C)N)C(F)S1: -21 ± 1
CCOC(=S)S.O=C(S)C(=O)Cl → CCOC(=S)SC(O)(Cl)C(=O)S: -8 ± 1
C=NC(=N)Cl.CCONCP → C/N=C(/Cl)NC(C)ONCP: -23 ± 1
C/C(CO)=N/N.CNCSO → CN(CSO)C(C)(CO)NN: -6 ± 1
C/C=C(\Cl)SC.C=C[SiH](C)S → C=C[Si@@H](C)S[C@@H](C)[C@H](Cl)SC: -18 ± 1
CC(O)C#N.FC[C@@H]1C[C@@H]1S → C[C@H](O)[C]NS[C@H]1C[C@H]1CF: +40 ± 1
C=C(N)C(=O)F.CC(=O)SCCl → C=C(N)C(O)(F)CC(=O)SCCl: -1 ± 1